Easiest reactions found, calculated (gas phase, electronic energies; products apart; ±3 kJ/mol)

reaction, barrier, reaction energy (kJ/mol)
C=N[C@H](CC)[C@@H](N)O >> C=NC(C=O)CC.N  176  58
C=N[C@H](CC)[C@@H](N)O >> CC/C=N/C.N=CO  215  47
C=N[C@H](CC)[C@@H](N)O >> CC/C=N\C.N=CO  236  64
C=N[C@H](CC)[C@@H](N)O >> C/N=C/C(N)O.C=C  247  104
C=N[C@H](CC)[C@@H](N)O >> C=NC(C=N)CC.O  250  66
C=N[C@H](CC)[C@@H](N)O >> C=N/C(=C/N)CC.O  264  67
C=N[C@H](CC)[C@@H](N)O >> C=NCCC.N=CO  420  62
C=C(C)C1(NC)CC1 >> CNC1=C(C)CCC1  203  -111
C=C(C)C1(NC)CC1 >> CC1CCNC12CC2  410  -59
C=C(C)C1(NC)CC1 >> CC1(C)CNC12CC2  417  16
C=C(C)C1(NC)CC1 >> CN[C@]12C[C@H]1C2(C)C  429  80
CCC(CO)(CC#N)C(=O)F >> C=O.CC/C(CC#N)=C(\O)F  195  171
CCC(CO)(CC#N)C(=O)F >> CC[C@]1(CC#N)CO[C@@]1(O)F  235  59
CCC(CO)(CC#N)C(=O)F >> CCC1(C(=O)F)COC(=N)C1  263  -24
CCC(CO)(CC#N)C(=O)F >> C=C=N.CC/C(=C\O)C(=O)F  294  163
CCC(CO)(CC#N)C(=O)F >> CCC(F)(CO)CC#N.[C-]#[O+]  389  53
CCC(CO)(CC#N)C(=O)F >> C=O.CCC(CC#N)C(=O)F  396  78
Br[C@H]1C=CC2=CC=C[C@H]21 >> BrC1C=CC2=C1CC=C2  125  -5
Br[C@H]1C=CC2=CC=C[C@H]21 >> Br[C@H]1C=C[C@H]2C=CC=C21  126  17
Br[C@H]1C=CC2=CC=C[C@H]21 >> Br[C@H]1[C@@H]2C=C3C=C[C@@H]2[C@H]31  298  294
Br[C@H]1C=CC2=CC=C[C@H]21 >> BrC1CC=C2C=CC=C21  331  -19